Lowest calculated barriers found (gas phase, no zero-point energy; products apart; closed-shell steps only)

Reactant: CC(=O)N1CO/C(=C/O)S1
Product: C=NC(C)=O.O=CC(=O)S
Barrier: 39.7 ± 0.7 kcal/mol
Reaction energy: 2.5 ± 0.7 kcal/mol

Reactant: CC(=O)N1CO/C(=C/O)S1
Product: CC(=O)N1COC(=S)C1O
Barrier: 49.5 ± 2.1 kcal/mol
Reaction energy: -26.1 ± 0.7 kcal/mol

Reactant: CC(=O)N1CO/C(=C/O)S1
Product: C=C(O)N1CO/C(=C/O)S1
Barrier: 71.3 ± 0.7 kcal/mol
Reaction energy: 22.1 ± 0.7 kcal/mol

* * *

Reactant: C=C(C)C(=C=O)C(=O)CC
Product: CCC(=O)C(C=O)=C1CC1
Barrier: 59.8 ± 2.0 kcal/mol
Reaction energy: 22.4 ± 0.4 kcal/mol

Reactant: C=C(C)C(=C=O)C(=O)CC
Product: C=C(C)C1C(=O)CCC1=O
Barrier: 62.1 ± 0.4 kcal/mol
Reaction energy: -11.6 ± 0.4 kcal/mol

Reactant: C=C(C)C(=C=O)C(=O)CC
Product: C=C(C)C(=C=O)/C(O)=C/C
Barrier: 70.1 ± 0.4 kcal/mol
Reaction energy: 15.5 ± 0.4 kcal/mol

Reactant: C=C(C)C(=C=O)C(=O)CC
Product: CC(C)=C1C(=O)CCC1=O
Barrier: 76.0 ± 2.0 kcal/mol
Reaction energy: -20.4 ± 0.4 kcal/mol